Isomers by computed energy, kJ/mol (gas phase, no zero-point energy; best shapes found; from a machine-learned potential, ±3 kJ/mol)

isomer,energy
COC1=CCCC1[SiH3],0
COC1=C([SiH3])CCC1,2
CO[C@H]1[C@H]2CC[C@@]12[SiH3],130

isomer,energy
CC(C)/C(N)=C\C(=S)Br,0
CC(C)C(=N)CC(=S)Br,29
C/C=C(N)/C=C(/Br)SC,47
CC(C)=C(N)/C=C(\S)Br,47
CC(C)C1(N)C=C(Br)S1,51
C/C=C(N)\C=C(\Br)SC,59

isomer,energy
NC1=COCSC1F,0
N=C1COCSC1F,6
N/C(C=S)=C/OCF,34
N=C=COCSCF,149

isomer,energy
C=CCC(C)[SiH2]Cl,0
C[C@H]1C[C@H](Cl)C[SiH2]1,52
C=C(Cl)CC(C)[SiH3],149